Easiest reactions found, calculated (gas phase, electronic energies; products apart; closed-shell steps only; from a machine-learned potential)

reaction, barrier, reaction energy (eV)
COC(=O)/C(C#N)=C/C#N>>[C-]#[N+]/C(=C\C#N)C(=O)OC  2.57 ± 0.03  0.95 ± 0.03
COC(=O)/C(C#N)=C/C#N>>[C-]#[N+]/C=C(\C#N)C(=O)OC  2.58 ± 0.03  0.93 ± 0.03
COC(=O)/C(C#N)=C/C#N>>COC(=O)C(=C=C=N)C#N  4.69 ± 0.03  1.67 ± 0.03
C#CC(C)(C)[SiH](C)O>>C=C=C(C)C.C[SiH]=O  1.75 ± 0.02  1.76 ± 0.02
C#CC(C)(C)[SiH](C)O>>C=C1C(C)(C)[Si]1(C)O  2.43 ± 0.02  0.26 ± 0.02
CCC1(C)CCC=C1S>>CCC1(C)CCCC1=S  2.24 ± 0.03  -0.13 ± 0.03
CCC1(C)CCC=C1S>>CC[C@@]1(C)CC[C@H]2S[C@H]21  2.40 ± 0.09  -0.15 ± 0.03
CCC1(C)CCC=C1S>>C=C.CC1=C(S)CCC1  2.52 ± 0.03  1.07 ± 0.03
CCC1(C)CCC=C1S>>CCC(C)CCC=C=S  2.97 ± 0.03  0.91 ± 0.03
CCC1(C)CCC=C1S>>C[C@H]1[C@]2(C)CCC[C@]12S  3.52 ± 0.09  0.28 ± 0.03